Computed reactions, easiest found (electronic energies, gas phase; products apart; closed-shell steps only)

Reactant: CSC1(N2CC2C)CC1
Product: C=CCNC1(SC)CC1
Reaction energy: -34 ± 3 kJ/mol
Barrier: 266 ± 3 kJ/mol

Reactant: CSC1(N2CC2C)CC1
Product: CC1C[N+]1(C)C1([S-])CC1
Reaction energy: 106 ± 3 kJ/mol
Barrier: 302 ± 3 kJ/mol

Reactant: CSC1(N2CC2C)CC1
Product: C=S.CCCN=C1CC1
Reaction energy: 104 ± 3 kJ/mol
Barrier: 308 ± 9 kJ/mol

Reactant: CBC(C)(C#CO)CC
Product: C.CCC1(C)BC1=C=O
Reaction energy: -13 ± 3 kJ/mol
Barrier: 185 ± 3 kJ/mol

Reactant: CBC(C)(C#CO)CC
Product: C=C.CBC(C)=C=CO
Reaction energy: 59 ± 3 kJ/mol
Barrier: 228 ± 3 kJ/mol